Calculated relative energies of isomers, kcal/mol (electronic energies, gas phase; best shapes found)

CC(=O)NCC(O)(O)F  0
C/C(O)=N\CC(O)(O)F  15 ± 1
CC(=N)OCC(O)(O)F  18 ± 1
C=C(O)NCC(O)(O)F  29 ± 1

---

N=C1OC2N1NCP2O  0
N=C=NNCP(O)C=O  11 ± 1
N=C1[N-][NH+]2CP(O)C2O1  20 ± 1
NC1=[N+]2[N-]CP(O)C2O1  38 ± 1

---

ClCn1cccc1  0
ClCC1C=CC=N1  9 ± 1
Cl/C=[N+]1\[CH-]C=CC1  46 ± 1
C=[N+]1[CH-]C=CC1Cl  48 ± 1

---

O=CO/C=N\S  0
C1=NSOCO1  14 ± 2
C1OC2N=S2O1  45 ± 2
S=NC1OCO1  52 ± 2

---

CS(=O)(=O)CC(O)(O)Cl  0
CS(=O)(O)=CC(O)(O)Cl  46 ± 1
C=S(=O)(O)CC(O)(O)Cl  48 ± 1

---

CC1CCCP(C)/C1=C(\Cl)Br  0
C=CC[C@@H](C)/C(=P/C)[C@@H](Cl)Br  22 ± 1
C=CC[C@@H](C)/C(=P/C)[C@H](Cl)Br  23 ± 1

---

C=C1CNC(Cl)O1  0
CC(=O)C/C=N/Cl  11 ± 1
C=C(C)O/C=N/Cl  28 ± 1
C=C1CC(Cl)NO1  30 ± 1
C=C1CC(NCl)O1  37 ± 1

---

C[C@@H]1CC(F)=C([C@@H](C)N)C1  0
C[C@H]1C[C@@]2([C@@H](C)N)[C@@H]1[C@@H]2F  31 ± 1
C[C@H]1C[C@]2([C@@H](C)N)[C@H]1[C@H]2F  33 ± 1

---

COC(=O)n1cccc1  0
O=C1OCC2C=CCN12  5 ± 1
COC(=O)C1C=CC=N1  20 ± 1

---

O=C=N/C(Br)=C\O  0
N#CC(O)C(=O)Br  1 ± 1
O=C(Br)N=C=CO  29 ± 1
OC#C/N=C(\O)Br  49 ± 1
[O-]C=C=[N+]=C(O)Br  57 ± 1